Isomers, calculated energies in kcal/mol (gas phase, electronic energies; best shapes found; machine-learned potential, ±0.6 kcal/mol)

C/C(=N/S)NCCl < C/C(N[S-])=[NH+]/CCl < C=C(NS)NCCl
0.0, 3.5, 9.6

O=C(O)C/C=[O+]\CCl < OC(=[OH+])C[C@@H]1O[C@@H]1Cl < [O+]#CCC(O)OCCl < C=[O+]C(CCl)C(=O)O < C=C(O)/[O+]=C/OCCl
0.0, 0.8, 2.4, 2.6, 13.3